Lowest calculated barriers found (gas phase, no zero-point energy; products apart; closed-shell steps only)

CCC/C(C)=C(/C)C1(C)CO1

| product | barrier (kJ/mol) | reaction energy (kJ/mol) |
|---|---|---|
| CCCC(C)/C(C)=C(/C)C=O | 255 ± 9 | -87 ± 2 |

CC(Br)C1CPC1

| product | barrier (kJ/mol) | reaction energy (kJ/mol) |
|---|---|---|
| Br.C=CC1CPC1 | 219 ± 2 | 104 ± 2 |
| Br.CC=C1CPC1 | 226 ± 2 | 93 ± 2 |
| C[C@@H]1CPC[C@@H]1Br | 235 ± 2 | -60 ± 2 |
| C=CC(C)Br.C=P | 272 ± 9 | 138 ± 2 |
| BrCCC1CPC1 | 288 ± 2 | 13 ± 2 |
| C[C@@H](Br)[C@@H](C)C=P | 312 ± 9 | 23 ± 2 |

CC1(N)CCBO1

| product | barrier (kJ/mol) | reaction energy (kJ/mol) |
|---|---|---|
| CC(=N)CCBO | 179 ± 2 | 21 ± 2 |
| C=C(N)CCBO | 193 ± 2 | 49 ± 2 |
| CC1=CCBO1.N | 323 ± 2 | 82 ± 2 |
| C.N=C1CCBO1 | 394 ± 9 | 59 ± 2 |
| CCBOC(C)=N | 418 ± 2 | 53 ± 2 |

CC(=C=CN)CC(C)C

| product | barrier (kJ/mol) | reaction energy (kJ/mol) |
|---|---|---|
| C/C(=C/C=N)CC(C)C | 217 ± 3 | -76 ± 3 |
| C=C(C)C.CC#CCN | 244 ± 3 | 101 ± 3 |
| C=C(/[C-]=C\[NH3+])CC(C)C | 265 ± 3 | 226 ± 3 |
| C/C(=C\C=N)CC(C)C | 291 ± 3 | -76 ± 3 |

CCC[C@@H]1CP(C)[C@H]1C

| product | barrier (kJ/mol) | reaction energy (kJ/mol) |
|---|---|---|
| C=CC(CCC)CPC | 237 ± 9 | 39 ± 3 |

CC1C[O+]1[B-](F)(F)F

| product | barrier (kJ/mol) | reaction energy (kJ/mol) |
|---|---|---|
| CC(CF)OB(F)F | 169 ± 3 | -34 ± 2 |
| CC(C)=[O+][B-](F)(F)F | 230 ± 3 | -113 ± 2 |